Calculated reactions and barriers (gas phase, electronic energies; reactants and products apart; from a machine-learned potential)

C[C:1]12CC1=C(F)[S:2]2>>C[C:1]1=C(C(F)=[S:2])C1
broken C1–S2
barrier 74 ± 2 kJ/mol   reaction energy -121 ± 2 kJ/mol

C[C:1]12C[C:2]1=[C:3](F)[S:4]2>>C[C:1](C[C:2]#[C:3]F)=[S:4]
broken C1–C2, C3–S4
barrier 91 ± 2 kJ/mol   reaction energy -83 ± 2 kJ/mol

FC1=[C:3]2C[C:2]2([CH3:1])S1>>FC1=[CH:3]C[C:2](=[CH2:1])S1
broken C1–H4, C2–C3; formed C3–H4
barrier 176 ± 2 kJ/mol   reaction energy -264 ± 2 kJ/mol

---

C/C(=[C:1](/C)N)[O:2][PH2:3]>>CC([C:1](C)(N)[PH2:3])=[O:2]
broken O2–P3; formed C1–P3
barrier 193 ± 3 kJ/mol   reaction energy -26 ± 2 kJ/mol

C/C(O[PH2:2])=C(\N)[CH3:1]>>CC1=C(N)[CH2:1][PH3:2]O1
broken C1–H3; formed C1–P2, P2–H3
barrier 290 ± 2 kJ/mol   reaction energy 73 ± 2 kJ/mol

C/C(N)=[C:1](/[CH3:2])[O:3]P>>CC(N)=[C:1]=[CH2:2].P[OH:3]
broken C1–O3, C2–H4; formed O3–H4
barrier 327 ± 2 kJ/mol   reaction energy 128 ± 2 kJ/mol

---

C[CH2:4]C(CN)=[CH2:3].PC[C:2](Br)=[O:1]>>C/[CH:4]=C(/CN)[CH2:3][C:2](Br)(CP)[OH:1]
broken C4–H5; formed O1–H5, C2–C3
barrier 123 ± 3 kJ/mol   reaction energy -56 ± 3 kJ/mol

---

N#C[C@H:1]1C[C@@H:2]1[NH2:3]>>N#C[CH2:1]C[CH:2]=[NH:3]
broken C1–C2, N3–H4; formed C1–H4
barrier 198 ± 9 kJ/mol   reaction energy -47 ± 2 kJ/mol

N#C[C@H:1]1[CH2:2][C@@H:3]1N>>N#C/[CH:1]=[CH:2]/[CH2:3]N
broken C1–C3, C2–H4; formed C3–H4
barrier 237 ± 2 kJ/mol   reaction energy -21 ± 2 kJ/mol

C(#[N:1])[C@H:2]1C[C@@H:3]1[NH2:4]>>C(=[NH:1])=[CH:2]C[CH:3]=[NH:4]
broken C2–C3, N4–H5; formed N1–H5
barrier 254 ± 2 kJ/mol   reaction energy 70 ± 2 kJ/mol

N#C[C@H:1]1C[C@@H]1[NH2:2]>>N#C[C-:1]1CC1[NH3+:2]
broken C1–H3; formed N2–H3
barrier 268 ± 2 kJ/mol   reaction energy 247 ± 2 kJ/mol

N#C[C@@H]1[C@@H]([NH2:2])[CH2:1]1>>N#C[C@@H]1[C@@H]([NH3+:2])[CH-:1]1
broken C1–H3; formed N2–H3
barrier 301 ± 2 kJ/mol   reaction energy 289 ± 2 kJ/mol

N#C[C@H]1[CH2:1][C@@H:2]1[NH2:3]>>N#CC([CH3:1])[CH:2]=[NH:3]
broken C1–C2, N3–H4; formed C1–H4
barrier 379 ± 2 kJ/mol   reaction energy -38 ± 2 kJ/mol